Computed reactions, easiest found (electronic energies, gas phase; products apart; closed-shell steps only)

CC(C)C(=O)F

| product | barrier (eV) | reaction energy (eV) | kind |
|---|---|---|---|
| CC(C)=C=O.F | 2.71 ± 0.02 | 1.44 ± 0.02 | loss of hydrogen fluoride |
| CC(C)=C(O)F | 3.57 ± 0.02 | 1.00 ± 0.02 | [1,3] hydrogen shift |
| CC1CC1=O.F | 3.64 ± 0.02 | 2.28 ± 0.02 | loss of hydrogen fluoride |
| CC(C)F.[C-]#[O+] | 3.96 ± 0.02 | 0.73 ± 0.02 | loss of carbon monoxide |
| C[C@@H]1C[C@]1(O)F | 4.27 ± 0.02 | 1.44 ± 0.02 |  |
| CC(=O)C(C)F | 4.51 ± 0.02 | 0.60 ± 0.02 |  |

CNP1CCSC1

| product | barrier (eV) | reaction energy (eV) | kind |
|---|---|---|---|
| C=CSCPNC | 2.86 ± 0.02 | 1.17 ± 0.02 |  |
| C=CP(CS)NC | 3.27 ± 0.02 | 0.84 ± 0.02 |  |
| CN1CP1CCS | 3.54 ± 0.02 | 1.31 ± 0.02 |  |
| CN/P=C\CSC | 3.63 ± 0.02 | 0.87 ± 0.02 |  |
| C/N=P/CCSC | 3.70 ± 0.02 | 1.07 ± 0.02 |  |
| CCSC/P=N/C | 3.76 ± 0.02 | 0.97 ± 0.02 |  |
| C/N=P\CCSC | 3.88 ± 0.02 | 1.03 ± 0.02 |  |

CC1=C=C(C)C(C)=C=N1

| product | barrier (eV) | reaction energy (eV) | kind |
|---|---|---|---|
| CC#C/C(C)=C(/C)C#N | 0.21 ± 0.09 | -1.63 ± 0.09 | ring opening |
| CC#C/N=C(/C)C#CC | 1.02 ± 0.09 | -0.02 ± 0.09 | ring opening |

CCO/C(Cl)=N/C

| product | barrier (eV) | reaction energy (eV) | kind |
|---|---|---|---|
| C=C.CNC(=O)Cl | 1.88 ± 0.02 | 0.04 ± 0.02 | loss of ethylene |
| CCN(C)C(=O)Cl | 2.51 ± 0.02 | -0.85 ± 0.02 | [1,3] shift of a group |
| C/N=C(/O)Cl.C=C | 2.86 ± 0.02 | 0.81 ± 0.02 | loss of ethylene |

N#COCC(Cl)ON

| product | barrier (eV) | reaction energy (eV) | kind |
|---|---|---|---|
| C=C(Cl)ON.N=C=O | 1.94 ± 0.02 | -0.32 ± 0.02 | loss of isocyanic acid |
| Cl.N#CO/C=C/ON | 2.13 ± 0.02 | 1.04 ± 0.02 | loss of hydrogen chloride |
| N#COC[C-](Cl)O[NH3+] | 2.76 ± 0.02 | 2.71 ± 0.03 | [1,3] hydrogen shift |
| NOC(Cl)CN=C=O | 2.93 ± 0.03 | -1.23 ± 0.02 | [1,3] shift of a group |
| CC(Cl)(ON)OC#N | 3.05 ± 0.03 | -0.26 ± 0.02 |  |
| N#COC(Cl)CON | 3.62 ± 0.02 | 0.24 ± 0.02 |  |

CC(O)(Cl)C(=O)CF

| product | barrier (eV) | reaction energy (eV) | kind |
|---|---|---|---|
| CC(=O)C(=O)CF.Cl | 1.45 ± 0.02 | 0.48 ± 0.02 | loss of hydrogen chloride |
| C=C(O)C(=O)CF.Cl | 2.08 ± 0.02 | 0.69 ± 0.02 | loss of hydrogen chloride |
| CC(O)(Cl)/C(O)=C\F | 3.12 ± 0.02 | 0.59 ± 0.02 | [1,3] hydrogen shift |
| C=C(Cl)C(=O)CF.O | 3.46 ± 0.02 | 0.85 ± 0.02 | loss of water |
| CC(O)(Cl)CC(=O)F | 3.77 ± 0.02 | -0.92 ± 0.02 |  |